Easiest reactions found, calculated (gas phase, no zero-point energy; relative to separate molecules; products in contact; machine-learned potential)

CC#CC1C[O+]1COC

| product | barrier (kJ/mol) | reaction energy (kJ/mol) | kind |
|---|---|---|---|
| CC=C=CCO/C=[O+]/C | 100 ± 2 | -146 ± 2 |  |
| CC#CC/C=[O+]\COC | 139 ± 2 | -76 ± 2 |  |
| CC#C/C(C)=[O+]\COC | 192 ± 2 | -147 ± 2 |  |
| C=O.CC#CC1C[O+]1C | 256 ± 2 | 30 ± 2 | loss of formaldehyde |

NCC#CBr.O=C1N=CCO1

| product | barrier (kJ/mol) | reaction energy (kJ/mol) | kind |
|---|---|---|---|
| O=C1NC(NCC#CBr)CO1 | 109 ± 3 | -102 ± 3 | addition |
| NCC1=C(Br)C2(N=CCO2)O1 | 203 ± 3 | -34 ± 3 | [2+2] cycloaddition |